Isomers by computed energy, eV (gas phase, electronic energies; best shapes found; from a machine-learned potential, ±0.02 eV)

| isomer | energy |
|---|---|
| C=C(CC)[PH](C)=O | 0.00 |
| CC/C(C)=P\OC | 0.96 |
| CCC1CP1OC | 1.06 |
| C=C(CC)POC | 1.22 |